Loss of carbon monoxide, calculated reaction energy and barrier (gas phase, no zero-point energy; products apart; closed-shell steps only)

(reaction energy, barrier; kcal/mol)
CCC(S)(Cl)C(=C=O)OC=O | CC[C@@]1(Cl)S[C@@H]1OC=O.[C-]#[O+] | -10.6 ± 0.8 | 42.9 ± 0.8
C/C(=C\Cl)OC(=O)C(=O)Cl | C/C(=C\Cl)OC(=O)Cl.[C-]#[O+] | 0.9 ± 0.7 | 43.5 ± 0.7
C=NSC/N=C(/F)C(=O)Br | C=NSC/N=C(/F)Br.[C-]#[O+] | 5.2 ± 0.7 | 50.7 ± 0.7
CCNC(=S)C=O | CCN[C]S.[C-]#[O+] | 43.8 ± 0.5 | 58.4 ± 0.6
CC(N)(N)CC(=O)C=O | CC(N)(N)C[C]O.[C-]#[O+] | 51.9 ± 0.6 | 63.8 ± 0.6
COCC(C)C(O)=C=O | COCC(C)C=O.[C-]#[O+] | -15.6 ± 0.4 | 64.4 ± 0.4
O=C(Cl)C1=C(F)CC1 | FC1=C(Cl)CC1.[C-]#[O+] | 13.4 ± 0.6 | 65.6 ± 0.6
C[C@@H]1C[C@H]2CCOP2C1=O | C/C=C\C1CCOP1.[C-]#[O+] | 22.8 ± 0.7 | 81.9 ± 0.9
CC[C@@H]1CC[C@@H]1C(N)=O | CC[C@@H]1CC[C@@H]1N.[C-]#[O+] | 24.0 ± 0.6 | 108.3 ± 0.6